Isomers by computed energy, kJ/mol (gas phase, no zero-point energy; best shapes found; machine-learned potential, ±3 kJ/mol)

| isomer | energy |
|---|---|
| OC/C=N\CCl | 0 |
| C=CN(O)CCl | 110 |
| CC1ON1CCl | 136 |

---

| isomer | energy |
|---|---|
| CCC1=NCC(SC)=C1S | 0 |
| CCC1=NCC(SC)C1=S | 9 |
| CCC1=C(S)C(SC)C=N1 | 31 |
| CC[C@@]12N=C[C@H](SC)[C@@H]1S2 | 39 |
| CCC1=C([S-])C(SC)C=[NH+]1 | 86 |

---

| isomer | energy |
|---|---|
| S=CC1CCCS1 | 0 |
| S=CC1CCSC1 | 6 |
| S[C@@H]1[C@@H]2CCS[C@H]12 | 44 |
| S=C/C=C\CCS | 68 |

---

| isomer | energy |
|---|---|
| CC/C(CCC=N)=N\C(=O)O | 0 |
| CCC(C=N)(CCO)N=C=O | 40 |
| CCC(/C=N/O)(CC)N=C=O | 125 |
| CC[C@@]12CC[C@@H]1N(O)C(=O)N2 | 127 |
| CC[C@@]1(N=C=O)CC[C@@H]1NO | 185 |
| CC/C(CC/C=N\O)=N/C=O | 185 |

---

| isomer | energy |
|---|---|
| C[C@@H]1CCC(=O)O[C@]1(N)CO | 0 |
| C[C@@H]1CC[C@]2(O)OC[C@@]1(N)O2 | 0 |
| CC(CCC(=O)O)C(=N)CO | 20 |
| CC(CCC(=O)O)/C(N)=C\O | 43 |
| C[C@H](CC=C=O)[C@](N)(O)CO | 132 |
| C=C(O)OC(N)(CO)C(=C)C | 176 |

---

| isomer | energy |
|---|---|
| C[C@@]1(Cl)CS[C@@H](Cl)C1 | 0 |
| C[C@@H]1CS[C@@H](Cl)[C@@H]1Cl | 1 |
| C[C@H]1C[C@H](Cl)S[C@H]1Cl | 3 |